Easiest reactions found, calculated (electronic energies, gas phase; relative to separate molecules; products apart, ions in contact; closed-shell steps only)

Reactions of C=CN(C)C(N)S
  C/C=[N+](/C)C(N)[S-]   barrier 25 ± 1 kcal/mol, reaction energy +13 ± 1 kcal/mol
  C=CN(C)C=N.S   barrier 31 ± 1 kcal/mol, reaction energy +9 ± 1 kcal/mol
  C=CN(C)C=S.N   barrier 33 ± 1 kcal/mol, reaction energy -1 ± 1 kcal/mol
  C=CNC.NC=S   barrier 34 ± 1 kcal/mol, reaction energy +5 ± 1 kcal/mol
  C/C=N\C.NC=S   barrier 38 ± 1 kcal/mol, reaction energy +4 ± 1 kcal/mol
  C/C=N\C.N=CS   barrier 49 ± 1 kcal/mol, reaction energy +15 ± 1 kcal/mol
  C=CNC.N=CS   barrier 58 ± 1 kcal/mol, reaction energy +16 ± 1 kcal/mol
  CN1CCSC1N   barrier 66 ± 2 kcal/mol, reaction energy -15 ± 1 kcal/mol

Reactions of C1=N[C@H]2C[C@@H]1O2.N#CC1=C2NC12
  [C-]#[N+]/C=C(/C#N)[C@@H]1N[C@H]2C[C@@H]1O2   barrier 12 ± 1 kcal/mol, reaction energy -92 ± 1 kcal/mol

Reactions of C=CN[C@H](C)[C@H](C)O
  C[C@H]1N[C@H](C)[C@H](C)O1   barrier 47 ± 1 kcal/mol, reaction energy -11 ± 1 kcal/mol
  C/C=C(/C)O.CC=N   barrier 62 ± 1 kcal/mol, reaction energy +12 ± 1 kcal/mol
  C/C=N/[C@H](C)[C@H](C)O   barrier 64 ± 1 kcal/mol, reaction energy -7 ± 1 kcal/mol
  C=CN/C(C)=C\C.O   barrier 74 ± 1 kcal/mol, reaction energy +10 ± 1 kcal/mol
  C[C@H]1NCCO[C@H]1C   barrier 78 ± 1 kcal/mol, reaction energy -6 ± 1 kcal/mol
  C.C=C/N=C/C(C)O   barrier 86 ± 2 kcal/mol, reaction energy +14 ± 1 kcal/mol
  C.C=CNC(C)C=O   barrier 90 ± 1 kcal/mol, reaction energy +13 ± 1 kcal/mol
  C=CNCC.CC=O   barrier 98 ± 1 kcal/mol, reaction energy +15 ± 1 kcal/mol

Reactions of CC(=C=C=S)[SiH](C)F
  C/C(C#CS)=[Si](/C)F   barrier 54 ± 1 kcal/mol, reaction energy +25 ± 1 kcal/mol
  C[C@H]1C(=C=S)[Si@]1(C)F   barrier 55 ± 1 kcal/mol, reaction energy 0 ± 1 kcal/mol
  C=CC(=C=S)[SiH](C)F   barrier 58 ± 2 kcal/mol, reaction energy -15 ± 1 kcal/mol
  C=C(C#CS)[SiH](C)F   barrier 58 ± 1 kcal/mol, reaction energy +4 ± 1 kcal/mol
  C=C(C=C=S)[SiH](C)F   barrier 67 ± 1 kcal/mol, reaction energy -8 ± 1 kcal/mol

Reactions of C=C(CSS)SCC
  CCSC1(C)CS1=S   barrier 20 ± 1 kcal/mol, reaction energy +9 ± 1 kcal/mol
  C=C.CC(=S)CSS   barrier 49 ± 1 kcal/mol, reaction energy +23 ± 1 kcal/mol
  C=C(C=S)SCC.S   barrier 70 ± 1 kcal/mol, reaction energy +23 ± 1 kcal/mol

Reactions of C[C@H]1CCO[C@@]1(N)Cl
  CC1CCOC1=N.Cl   barrier 13 ± 1 kcal/mol, reaction energy +9 ± 1 kcal/mol
  CC(CCCl)C(N)=O   barrier 50 ± 1 kcal/mol, reaction energy -14 ± 1 kcal/mol
  CC(CCO)C(=N)Cl   barrier 58 ± 1 kcal/mol, reaction energy +10 ± 1 kcal/mol
  CC1=C(N)OCC1.Cl   barrier 77 ± 1 kcal/mol, reaction energy +20 ± 1 kcal/mol
  C/C(CCO)=C(\N)Cl   barrier 80 ± 1 kcal/mol, reaction energy +17 ± 1 kcal/mol

Reactions of C/C=C(\C)C(=N)C(=O)OC
  C/C=C(\C)C#N.CO.[C-]#[O+]   barrier 65 ± 1 kcal/mol, reaction energy +21 ± 1 kcal/mol
  C/C=C\C.COC(=O)C#N   barrier 105 ± 2 kcal/mol, reaction energy +19 ± 1 kcal/mol

Reactions of C#CNCC(C)=O
  O=C1CC[C]NC1   barrier 52 ± 1 kcal/mol, reaction energy -2 ± 1 kcal/mol
  C#CN1CC1(C)O   barrier 54 ± 1 kcal/mol, reaction energy +22 ± 1 kcal/mol
  C=C=[NH+]/C=C(/C)[O-]   barrier 57 ± 1 kcal/mol, reaction energy +15 ± 1 kcal/mol
  CC1(O)C=C=NC1   barrier 61 ± 1 kcal/mol, reaction energy +37 ± 2 kcal/mol
  C#CN/C=C(\C)O   barrier 68 ± 1 kcal/mol, reaction energy +12 ± 1 kcal/mol
  C#CNCC(=C)O   barrier 71 ± 1 kcal/mol, reaction energy +13 ± 1 kcal/mol

Reactions of CC1CCCCC1=N
  CC1CCCC=C1N   barrier 69 ± 1 kcal/mol, reaction energy +4 ± 1 kcal/mol
  C=CCC(C)C(=C)N   barrier 70 ± 1 kcal/mol, reaction energy +26 ± 1 kcal/mol
  CC1=C(N)CCCC1   barrier 73 ± 1 kcal/mol, reaction energy +2 ± 1 kcal/mol
  C/C=C/CCCC=N   barrier 88 ± 2 kcal/mol, reaction energy +25 ± 1 kcal/mol
  C=CCCC(C)C=N   barrier 90 ± 2 kcal/mol, reaction energy +27 ± 1 kcal/mol
  CCCCC(C)C#N   barrier 100 ± 1 kcal/mol, reaction energy +3 ± 1 kcal/mol
  CCCCCCC#N   barrier 107 ± 2 kcal/mol, reaction energy +4 ± 1 kcal/mol

Reactions of CC(C)/C(O)=C/SC(Br)SO
  Br.CC(C)/C(O)=C/[S+]=C/S[O-]   barrier 24 ± 1 kcal/mol, reaction energy +16 ± 1 kcal/mol
  CC(C)C(=O)C=S.OSCBr   barrier 50 ± 1 kcal/mol, reaction energy +18 ± 1 kcal/mol
  CC(C)/C(O)=C/[S-].O/[S+]=C\Br   barrier 58 ± 4 kcal/mol, reaction energy +58 ± 2 kcal/mol
  CC(C)/C(O)=C/SC(=S)Br.O   barrier 62 ± 1 kcal/mol, reaction energy -4 ± 1 kcal/mol
  CCC.O=C=CSC(Br)SO   barrier 94 ± 1 kcal/mol, reaction energy +23 ± 1 kcal/mol
  CC(C)=C=CSC(Br)SO.O   barrier 96 ± 1 kcal/mol, reaction energy +31 ± 1 kcal/mol

Reactions of C#C[C@]1(Cl)[C@@H](SO)[Si]1(C)C
  C#CC(Cl)(C=S)[Si](C)(C)O   barrier 16 ± 1 kcal/mol, reaction energy -57 ± 1 kcal/mol
  C[Si]1(C)C=C=C(Cl)C1SO   barrier 34 ± 1 kcal/mol, reaction energy 0 ± 1 kcal/mol
  C=C=C(Cl)C(SO)[Si](=C)C   barrier 46 ± 1 kcal/mol, reaction energy +16 ± 1 kcal/mol

Reactions of C[C@H]1OC[C@@H](O)O1
  CC(O)OCC=O   barrier 45 ± 1 kcal/mol, reaction energy +6 ± 1 kcal/mol
  C=COCC(O)O   barrier 66 ± 1 kcal/mol, reaction energy +15 ± 1 kcal/mol
  CC(=O)O.CC=O   barrier 71 ± 1 kcal/mol, reaction energy -9 ± 1 kcal/mol
  CC1OC=CO1.O   barrier 72 ± 1 kcal/mol, reaction energy +21 ± 1 kcal/mol
  C=COC(O)CO   barrier 72 ± 1 kcal/mol, reaction energy +17 ± 1 kcal/mol
  CC(O)O/C=C/O   barrier 78 ± 1 kcal/mol, reaction energy +16 ± 1 kcal/mol
  CC1OCC(=O)O1.[H][H]   barrier 85 ± 1 kcal/mol, reaction energy +12 ± 1 kcal/mol